Easiest reactions found, calculated (gas phase, no zero-point energy; reactants and products apart; closed-shell steps only; from a machine-learned potential, ±0.7 kcal/mol)

**C=CC(N)(CC)P(C)O**

| product | reaction energy (kcal/mol) | barrier (kcal/mol) | kind |
|---|---|---|---|
| C.C=CC(N)(CC)P=O | 17.7 | 68.7 | loss of methane |

**C=C(C)OC(C)N(C)O**

| product | reaction energy (kcal/mol) | barrier (kcal/mol) | kind |
|---|---|---|---|
| C=CN(C)O.CC(C)=O | 7.3 | 44.3 | loss of acetone |
| C=NC(C)OC(=C)C.O | -21.5 | 63.0 | loss of water |
| C=C(C)O/C(C)=N\C.O | -28.2 | 65.5 | loss of water |
| C=C(C)OC(O)N(C)C | -31.1 | 85.0 |  |

**CCO[C@H](C)[C@@](C)(S)CC**

| product | reaction energy (kcal/mol) | barrier (kcal/mol) | kind |
|---|---|---|---|
| CCO/C(C)=C(/C)CC.S | 19.5 | 66.5 | loss of hydrogen sulfide |
| C=C(CC)C(C)OCC.S | 20.1 | 66.6 | loss of hydrogen sulfide |
| C=C.CC[C@](C)(S)[C@@H](C)O | 16.9 | 70.5 | loss of ethylene |
| C=CC(C)(S)CC.CCO | 19.3 | 70.6 | loss of ethanol |
| CCC(C)=S.CCOCC | 19.8 | 77.1 |  |
| CC.CCOC(C)C(C)=S | 20.2 | 78.0 | loss of ethane |

**OC=C=C1CNOC1**

| product | reaction energy (kcal/mol) | barrier (kcal/mol) | kind |
|---|---|---|---|
| O=C/C=C1\CNOC1 | -23.9 | 47.4 | [1,3] hydrogen shift |
| O=C/C=C1/CNOC1 | -24.8 | 47.7 | [1,3] hydrogen shift |
| C#CC1=CNOC1.O | 10.2 | 72.5 | loss of water |
| CONCC#CC=O | 11.6 | 78.5 |  |
| CNOCC#CC=O | 10.5 | 81.6 |  |

**CNC=N.P[C@H]1C[C@@]12CO2**

| product | reaction energy (kcal/mol) | barrier (kcal/mol) | kind |
|---|---|---|---|
| C#N.CN[C@@]1(CO)C[C@@H]1P | -23.2 | 59.3 |  |
| CNCNP[C@H]1C[C@@]12CO2 | -14.4 | 64.6 | addition |

**N[C@H](S)[C@@H]1C=CN(C(=O)O)S1**

| product | reaction energy (kcal/mol) | barrier (kcal/mol) | kind |
|---|---|---|---|
| [NH3+][C@H]([S-])[C@@H]1C=CN(C(=O)O)S1 | 16.9 | 30.2 | [1,3] hydrogen shift |
| N=CC1C=CN(C(=O)O)S1.S | 19.1 | 44.8 | loss of hydrogen sulfide |
| NC=S.O=C(O)N1CC=CS1 | 10.3 | 47.6 |  |
| N/C=C1\C=CN(C(=O)O)S1.S | 14.5 | 53.1 | loss of hydrogen sulfide |
| N=CS.O=C(O)N1CC=CS1 | 21.4 | 55.9 |  |
| NC(S)C(=S)C/C=N/C(=O)O | 5.3 | 62.0 |  |

**CCOC(O)(Br)/C(O)=C(\C)O**

| product | reaction energy (kcal/mol) | barrier (kcal/mol) | kind |
|---|---|---|---|
| C/C(O)=C(/O)C(=O)Br.CCO | 2.9 | 50.8 | loss of ethanol |

**CC1=C2CN2C(C)N1N**

| product | reaction energy (kcal/mol) | barrier (kcal/mol) | kind |
|---|---|---|---|
| C=C1[N-]C(C)[N+](N)=C1C | -25.4 | 20.1 | ring opening |
| CC1=CC=NC(C)N1N | -56.7 | 48.2 |  |